Loss of formaldehyde: 12 computed examples (gas phase, electronic energies; products apart; closed-shell steps only; from a machine-learned potential)

reaction energy in kcal/mol
COC(C)/C(F)=N/CBr → C/C=C(/F)NCBr.C=O: 17.4 ± 0.6
OCOCC1OCO1 → C=O.OCC1OCO1: 15.3 ± 0.3
COSC(=O)OC → C=O.COC(O)=S: 6.5 ± 0.5
OCCC1CCCO1 → C=O.CC1CCCO1: 20.6 ± 0.3
CNc1n[nH]c(CO)cc1=O → C=O.CNc1n[nH]ccc1=O: 22.0 ± 0.8
C=C(CO)C(=O)OC#N → C=CC(=O)OC#N.C=O: 20.6 ± 0.6
CCC/N=N/C(=C=N)CO → C=O.CCCNN=C=C=N: 39.5 ± 0.7
C=C(C)N(CO)OC → C=C(C)NOC.C=O: 20.7 ± 0.6
FCOC1CCBO1 → C=O.F[BH-]1CCC=[O+]1: 15.4 ± 0.6
C=CC(C)(O)CO → C/C=C(/C)O.C=O: 17.0 ± 0.3
C=C(C)N(CO)OC → C=O.CON=C(C)C: 5.8 ± 0.6
CCN(CO)N=C1C=C1 → C=O.CCNN=C1C=C1: 22.4 ± 0.6